Isomers by computed energy, kcal/mol (gas phase, no zero-point energy; best shapes found; ±0.6 kcal/mol)

CSC#CC#CC(C)O  0.0
CSC#C/C=C1/OC1C  5.4
CSC=C=C=C1CC1O  15.5

C=C(C)CC(C)C=N  0.0
C=C(C)C/N=C/CC  4.2
C=C(C)CN/C=C\C  8.3
C[C@H]1C[C@@]2(C)CN[C@@H]12  19.5

N=C1CC(N)=C(Br)SS1  0.0
N#CC/C(N)=C(/Br)SS  3.3
N=C(CC(N)=S)C(=S)Br  8.6
NC1(C(=S)Br)CC(=S)N1  18.8

C=NC(C)C(=C)NC  0.0
C=NC(C)/C(C)=N\C  1.9
C/N=C1/CN(C)C1C  10.8